Computed reactant, transition state and product (gas phase, electronic energies; ±0.7 kcal/mol)

O=C1OCC(=S)/C(=C/F)O1 → C=C1SOC(=O)O/C1=C\F ([3,3] sigmatropic shift)

Start (Å)
O 2.4 1.6 0.9
C 1.4 1.0 0.7
O 0.2 1.4 1.3
C -0.8 0.4 1.4
C -1.1 -0.2 0.1
S -2.6 -0.6 -0.5
C 0.2 -0.5 -0.7
C 0.3 -1.1 -1.9
F 1.4 -1.3 -2.4
O 1.4 -0.1 -0.0
H -1.7 0.9 1.7
H -0.5 -0.3 2.1
H -0.6 -1.4 -2.4

Saddle point (Å), 66.3 kcal/mol above the start
O -0.2 2.5 0.1
C 0.6 1.6 0.4
O 0.8 1.1 1.5
C -0.7 -0.4 1.4
C -0.9 -0.2 0.1
S -1.9 1.1 -0.3
C 0.2 -0.3 -0.8
C 0.5 -1.4 -1.6
F 1.7 -1.4 -2.3
O 1.0 0.8 -0.7
H 0.1 -1.1 1.7
H -1.3 0.0 2.2
H -0.1 -2.2 -1.7

Product (Å), +18.0 kcal/mol from the start
O -0.1 2.2 0.9
C 1.1 2.0 0.3
O 2.0 2.8 0.5
C -1.8 -1.1 0.5
C -0.9 -0.1 0.1
S -1.5 1.6 0.1
C 0.4 -0.2 -0.4
C 1.0 -1.3 -0.8
F 2.2 -1.4 -1.2
O 1.2 0.9 -0.5
H -1.4 -2.1 0.5
H -2.7 -0.9 0.9
H 0.4 -2.3 -0.8

Bond lengths, start to saddle to product (Å; atoms in order): O3–C4 1.43, 2.08, 5.36; O1–S6 5.62, 2.24, 1.68


C=C(C)C[C@](N)(S)[C@H](C)Cl → C=C(C)C[C@]([NH3+])([S-])[C@H](C)Cl ([1,3] hydrogen shift)

Start (Å)
C 0.8 -2.3 1.3
C -0.3 -1.5 0.9
C -1.6 -2.0 0.7
C -0.1 -0.0 0.8
C 0.5 0.4 -0.6
N 0.0 -0.4 -1.7
S 2.3 0.3 -0.5
C 0.1 1.9 -0.9
C 0.5 2.9 0.2
Cl -1.7 2.0 -1.2
H 1.7 -1.9 1.5
H 0.6 -3.4 1.4
H -2.0 -1.7 -0.3
H -2.3 -1.7 1.5
H -1.7 -3.1 0.7
H 0.6 0.3 1.6
H -1.0 0.5 0.9
H -1.0 -0.3 -1.9
H 0.2 -1.4 -1.6
H 2.5 0.4 -1.8
H 0.5 2.1 -1.8
H 0.2 3.9 -0.1
H -0.0 2.7 1.1
H 1.6 2.8 0.4

Saddle point (Å), 26.9 kcal/mol above the start
C 0.8 -2.4 1.1
C -0.2 -1.5 0.9
C -1.6 -2.0 0.6
C -0.1 -0.0 0.9
C 0.6 0.5 -0.5
N 0.3 -0.4 -1.7
S 2.4 0.4 -0.6
C 0.1 1.9 -0.8
C 0.4 2.9 0.3
Cl -1.7 1.9 -1.2
H 1.8 -2.0 1.3
H 0.6 -3.4 1.1
H -2.0 -1.6 -0.3
H -2.3 -1.7 1.4
H -1.7 -3.1 0.6
H 0.6 0.3 1.7
H -1.0 0.4 1.0
H -0.5 -0.1 -2.2
H 0.2 -1.3 -1.4
H 1.5 -0.2 -1.9
H 0.6 2.2 -1.7
H 0.1 3.9 -0.0
H -0.1 2.7 1.2
H 1.5 2.9 0.5

Product (Å), +14.6 kcal/mol from the start
C 0.8 -2.4 1.0
C -0.2 -1.5 0.9
C -1.6 -2.0 0.7
C -0.1 -0.0 0.8
C 0.7 0.5 -0.4
N 0.3 -0.4 -1.6
S 2.5 0.4 -0.4
C 0.3 1.9 -0.8
C 0.4 2.9 0.3
Cl -1.5 1.9 -1.3
H 1.8 -2.0 1.2
H 0.6 -3.4 1.0
H -2.1 -1.6 -0.2
H -2.3 -1.7 1.5
H -1.7 -3.1 0.7
H 0.5 0.3 1.7
H -1.0 0.4 0.9
H -0.7 -0.3 -1.9
H 0.5 -1.4 -1.3
H 0.9 -0.2 -2.3
H 0.8 2.2 -1.7
H 0.2 3.9 -0.1
H -0.2 2.7 1.2
H 1.5 2.9 0.6

Bond lengths, start to saddle to product (Å; atoms in order): S7–H20 1.34, 1.67, 2.57; N6–H20 2.56, 1.29, 1.02


C=N[C@](C)(N)[C@H](C)N → C/N=C(/C)N.CC=N

Start (Å)
C 2.5 0.6 -0.4
N 1.7 -0.4 -0.1
C 0.3 -0.3 -0.4
C -0.1 -1.6 -1.0
N -0.0 0.9 -1.2
C -0.4 -0.1 1.0
C -1.9 -0.1 0.9
N -0.0 1.0 1.8
H 2.1 1.5 -0.9
H 3.5 0.5 -0.1
H 0.5 -1.7 -1.9
H 0.1 -2.4 -0.4
H -1.1 -1.6 -1.3
H 0.4 0.8 -2.1
H -1.0 0.9 -1.3
H -0.1 -1.0 1.6
H -2.3 -1.0 0.4
H -2.4 -0.1 1.9
H -2.3 0.8 0.4
H 1.0 1.0 2.0
H -0.1 1.9 1.2

Saddle point (Å), 49.1 kcal/mol above the start
C 1.9 1.0 -0.2
N 1.5 -0.2 -0.4
C 0.3 -0.5 -0.9
C -0.1 -1.9 -1.0
N -0.4 0.5 -1.6
C -0.4 -0.1 1.4
C -1.8 0.4 1.0
N 0.5 0.8 1.9
H 1.5 1.9 -0.8
H 3.0 1.2 0.1
H 0.1 -2.2 -2.1
H 0.5 -2.5 -0.4
H -1.2 -2.0 -0.8
H 0.1 1.3 -1.9
H -1.0 0.1 -2.3
H -0.3 -1.2 1.6
H -2.3 -0.3 0.4
H -2.4 0.5 1.9
H -1.7 1.4 0.6
H 1.2 0.3 2.3
H 1.1 1.3 1.1

Product (Å), +3.6 kcal/mol from the start
C 2.2 0.9 -0.5
N 1.7 -0.5 -0.5
C 0.6 -0.7 -1.1
C 0.0 -2.1 -1.1
N -0.2 0.2 -1.7
C -0.8 0.3 1.8
C -2.2 0.7 1.5
N 0.1 1.1 2.2
H 2.3 1.2 -1.5
H 3.1 1.0 -0.0
H -0.1 -2.5 -2.1
H 0.7 -2.8 -0.5
H -1.0 -2.1 -0.6
H 0.2 1.1 -1.9
H -0.8 -0.1 -2.4
H -0.5 -0.8 1.6
H -2.4 0.5 0.5
H -2.9 0.1 2.1
H -2.3 1.7 1.7
H 1.0 0.6 2.3
H 1.5 1.6 -0.0

Changing bonds at start, saddle and product (Å; atoms numbered as listed): C3–C6 1.55, 2.43, 3.32; N8–H21 1.01, 1.16, 2.66; C1–H21 3.30, 1.57, 1.09